Ring closure (ring of 4), calculated barrier and reaction energy (gas phase, no zero-point energy; closed-shell steps only; from a machine-learned potential, ±0.6 kcal/mol)

(barrier, reaction energy; kcal/mol)
- CCCC1=C=CSC=C1 → CCCC1=CC2SC=C12: 61.1, +22.0
- C=C(O)/C(=C/O)OC → COC1=C(O)CC1O: 38.9, +10.8
- C=C=C(C)/C(N)=C/CC → C=C1C(C)=C(N)C1CC: 32.5, -8.4
- C=CC1=COC=CO1 → C1=COC2CC=C2O1: 42.1, +11.7
- C=C1CNC(P)(S)C1=C → PC1(S)NCC2=C1CC2: 57.0, +21.2
- CB1N/C1=C/N=N → CB1NC12C=NN2: 29.1, +4.0